Calculated reactions, lowest barriers found (gas phase, no zero-point energy; reactants and products apart; closed-shell steps only)

From O=C1NCC1Cl.S=C=NCCCl
  O=C1C(Cl)C[NH+]1/C([S-])=N/CCCl   barrier 0.88 ± 0.04 eV; energy change 0.75 ± 0.04 eV  (addition)
  O[C@@]1(C(=S)/N=C\CCl)NC[C@H]1Cl   barrier 2.35 ± 0.04 eV; energy change 0.52 ± 0.04 eV  (addition)

From CO[C@@H]1OC[C@H](C)O1
  CC1CO[C]O1.CO   barrier 2.71 ± 0.01 eV; energy change 1.81 ± 0.01 eV  (loss of methanol)
  C=CCOC(O)OC   barrier 3.00 ± 0.01 eV; energy change 0.59 ± 0.01 eV
  COC(C)COC=O   barrier 3.27 ± 0.01 eV; energy change -0.18 ± 0.01 eV
  C=O.CC1COCO1   barrier 3.27 ± 0.01 eV; energy change 1.02 ± 0.01 eV  (loss of formaldehyde)
  COCC(C)OC=O   barrier 3.27 ± 0.02 eV; energy change -0.21 ± 0.01 eV
  CC(C)=O.COC=O   barrier 3.44 ± 0.02 eV; energy change -0.30 ± 0.01 eV  (loss of acetone)
  COC(=O)OC(C)C   barrier 4.33 ± 0.02 eV; energy change -1.11 ± 0.01 eV

From C=CC1=NON1C.O=C1NCC1=S
  CN1ON2SC3(CC=C12)CNC3=O   barrier 0.47 ± 0.04 eV; energy change -0.59 ± 0.04 eV  ([4+2] cycloaddition)
  CC(OC1=NCC1=S)C1=NON1C   barrier 1.64 ± 0.04 eV; energy change -0.10 ± 0.04 eV  (addition)

From CC(=S)CC(C)CO
  C[C@@H]1CO[C@@](C)(S)C1   barrier 1.13 ± 0.02 eV; energy change -0.39 ± 0.02 eV
  C[C@@H]1CO[C@](C)(S)C1   barrier 1.18 ± 0.02 eV; energy change -0.39 ± 0.02 eV
  C=C(C)S.C=CCO   barrier 2.30 ± 0.03 eV; energy change 1.30 ± 0.02 eV
  C/C=C\O.C=C(C)S   barrier 2.41 ± 0.02 eV; energy change 1.05 ± 0.02 eV
  C=C(S)CC(C)CO   barrier 2.55 ± 0.03 eV; energy change 0.20 ± 0.02 eV  ([1,3] hydrogen shift)
  C/C(S)=C\C(C)CO   barrier 2.55 ± 0.02 eV; energy change 0.20 ± 0.02 eV  ([1,3] hydrogen shift)
  C/C(S)=C/C(C)CO   barrier 2.68 ± 0.02 eV; energy change 0.12 ± 0.02 eV  ([1,3] hydrogen shift)
  C=C(C)CC(C)=S.O   barrier 3.18 ± 0.02 eV; energy change 0.44 ± 0.02 eV  (loss of water)

From C#C[C@@H]1N=C[C@@H]1/C=C/C
  CC1C=C=C/N=C\C=C/1   barrier 1.11 ± 0.03 eV; energy change -0.69 ± 0.03 eV  ([3,3] sigmatropic shift)
  C#C/C=N/C=C\C=C\C   barrier 1.24 ± 0.03 eV; energy change -0.59 ± 0.03 eV  (ring opening)
  C#C/C=C\C=C\C.C#N   barrier 1.85 ± 0.09 eV; energy change -0.38 ± 0.03 eV  (retro-[2+2] cycloaddition)

From CC1(F)NC1=N
  CC(=N)F.[C-]#[NH+]   barrier 1.49 ± 0.02 eV; energy change -0.24 ± 0.02 eV  (retro-[2+1] cycloaddition)
  C=C(F)C(=N)N   barrier 2.06 ± 0.02 eV; energy change -1.16 ± 0.02 eV
  CC1=NC1=N.F   barrier 2.43 ± 0.02 eV; energy change 0.58 ± 0.02 eV  (loss of hydrogen fluoride)
  CC(F)N=C=N   barrier 2.62 ± 0.02 eV; energy change -1.16 ± 0.02 eV
  C=C1NC1=N.F   barrier 2.74 ± 0.02 eV; energy change 1.05 ± 0.02 eV  (loss of hydrogen fluoride)
  CC1(F)N=C1N   barrier 2.87 ± 0.02 eV; energy change -0.45 ± 0.02 eV  ([1,3] hydrogen shift)

From C=C=C(Br)CN.CCc1cnoc1
  C=C[C@@](Br)(CN)[C@H]1ON=C/C1=C/C   barrier 1.68 ± 0.04 eV; energy change -0.92 ± 0.04 eV  (addition)
  C=C[C@@](Br)(CN)[C@@H](C)c1cnoc1   barrier 4.09 ± 0.04 eV; energy change -1.55 ± 0.04 eV  (addition)

From NC(N)ONS.OBCO
  CO.NC(N)ONSBO   barrier 1.87 ± 0.03 eV; energy change -0.65 ± 0.03 eV

From C=C([C@@H](C)[C@H](C)F)[C@@](C)(O)F
  C=C(C(C)=O)[C@@H](C)[C@H](C)F.F   barrier 1.98 ± 0.03 eV; energy change 0.27 ± 0.03 eV  (loss of hydrogen fluoride)
  C=C(O)C(=C)[C@@H](C)[C@H](C)F.F   barrier 2.19 ± 0.03 eV; energy change 0.82 ± 0.03 eV  (loss of hydrogen fluoride)
  C=C[C@H](C)C(=C)[C@@](C)(O)F.F   barrier 2.83 ± 0.03 eV; energy change 0.76 ± 0.03 eV  (loss of hydrogen fluoride)
  C[C@H](F)[C@H](C)[C@@]1(C)O[C@@]1(C)F   barrier 2.88 ± 0.03 eV; energy change 0.38 ± 0.03 eV
  C=C(F)C(=C)[C@@H](C)[C@H](C)F.O   barrier 3.43 ± 0.03 eV; energy change 0.94 ± 0.03 eV  (loss of water)

From BC(F)OC(=N)CC
  CCC(=N)OCBF   barrier 0.19 ± 0.02 eV; energy change -2.34 ± 0.02 eV
  CCC1=[NH+]C(F)[BH2-]O1   barrier 0.76 ± 0.02 eV; energy change -1.94 ± 0.02 eV

From C/C=C(/C)NC(C)NC
  C/C=N/C.CCC(C)=N   barrier 2.00 ± 0.03 eV; energy change 0.39 ± 0.03 eV
  C/C=C(/C)N.C=CNC   barrier 3.28 ± 0.03 eV; energy change 0.71 ± 0.03 eV

From CCOC(=O)C(Cl)(Cl)C(C)N
  CC=N.CCOC(O)=C(Cl)Cl   barrier 2.03 ± 0.03 eV; energy change 2.03 ± 0.03 eV
  C=C.CC(N)C(Cl)(Cl)C(=O)O   barrier 2.29 ± 0.03 eV; energy change 0.89 ± 0.03 eV  (loss of ethylene)
  CCO[C@@]1(O)N[C@@H](C)C1(Cl)Cl   barrier 2.56 ± 0.03 eV; energy change 0.95 ± 0.03 eV
  C=CC(Cl)(Cl)C(=O)OCC.N   barrier 3.12 ± 0.03 eV; energy change 0.93 ± 0.03 eV  (loss of ammonia)
  CC1NC(=O)C1(Cl)Cl.CCO   barrier 3.75 ± 0.03 eV; energy change 1.07 ± 0.03 eV  (loss of ethanol)
  C.CCOC(=O)C(Cl)(Cl)C=N   barrier 3.77 ± 0.09 eV; energy change 0.97 ± 0.03 eV  (loss of methane)